Computed reactions and barriers (gas phase, no zero-point energy; relative to the pair in contact; products in contact; ±0.5 kcal/mol)

[O-]C#[C:1][CH2:2]Cl.[OH2:3]>>O=[C-]/[CH:1]=[CH:2]/Cl.[OH2:3]
broken C2-H5, H4-O3; formed C1-H4, H5-O3
barrier 28 kcal/mol   ΔE 24 kcal/mol